Calculated reactions, lowest barriers found (gas phase, no zero-point energy; products apart, ions in contact; machine-learned potential)

reaction, barrier, reaction energy (kJ/mol)
N/C(O)=[C-]/N=C1/[S+]2OC12N>>NC(=O)C(=S)N=C=C(N)O,63 ± 9,-211 ± 3
CCC(=S)C(=S)CO>>CC/C(S)=C1\SC1O,192 ± 9,33 ± 2
CCC(=S)C(=S)CO>>C/C=C1/SC1(S)CO,192 ± 2,40 ± 2
CCC(=S)C(=S)CO>>C=O.CCC(S)=C=S,193 ± 2,129 ± 2
CCC(=S)C(=S)CO>>CCC1(S)S/C1=C/O,202 ± 2,44 ± 2
CCC(=S)C(=S)CO>>C/C=C(\S)C(=S)CO,263 ± 2,-6 ± 2
CCC(=S)C(=S)CO>>CCC1SOCC1=S,288 ± 2,20 ± 2
CCCC(=O)C[C@H](O)[C@H](O)Br>>Br.CCCC(=O)CC(O)C=O,152 ± 3,63 ± 3
CCCC(=O)C[C@H](O)[C@H](O)Br>>C=C(O)CCC.O=CC(O)Br,177 ± 3,125 ± 3
CCCC(=O)C[C@H](O)[C@H](O)Br>>CCC[C@]1(O)C[C@H](O)[C@@H](Br)O1,195 ± 3,2 ± 3
CCCC(=O)C[C@H](O)[C@H](O)Br>>CCCC(=O)/C=C/C(O)Br.O,285 ± 3,74 ± 3
CCCC(=O)C[C@H](O)[C@H](O)Br>>CCCC(=O)C/C(O)=C/Br.O,374 ± 3,60 ± 3
CCCC(=O)C[C@H](O)[C@H](O)Br>>CCCC(=O)CCO.O=CBr,421 ± 3,71 ± 3
O=C(Br)/C=C1/C[C@H]2N[C@H]2C1>>O/C(Br)=C\C1=C[C@@H]2N[C@@H]2C1,165 ± 3,85 ± 3
O=C(Br)/C=C1/C[C@H]2N[C@H]2C1>>O=C=CC1=C[C@@H]2[NH2+][C@@H]2C1.[Br-],177 ± 3,80 ± 3
O=C(Br)/C=C1/C[C@H]2N[C@H]2C1>>NC1C=C/C(=C\C(=O)Br)C1,250 ± 3,-57 ± 3
O=C(Br)/C=C1/C[C@H]2N[C@H]2C1>>N=C1CC/C(=C/C(=O)Br)C1,266 ± 9,-67 ± 3
O=C(Br)/C=C1/C[C@H]2N[C@H]2C1>>Br/C=C1/C[C@H]2N[C@H]2C1.[C-]#[O+],279 ± 9,58 ± 3
O=C(Br)/C=C1/C[C@H]2N[C@H]2C1>>O=C(Br)/C=C1/CC=NCC1,281 ± 3,-45 ± 3
O=C(Br)/C=C1/C[C@H]2N[C@H]2C1>>O=C(Br)/C=C1\CC=NCC1,283 ± 3,-48 ± 3
O=C(Br)/C=C1/C[C@H]2N[C@H]2C1>>OC(Br)=C=C1C[C@H]2N[C@H]2C1,335 ± 3,157 ± 3
O=C(Br)/C=C1/C[C@H]2N[C@H]2C1>>BrC1=C[C@H]2C[C@H]3N[C@H]3[C@@H]2O1,338 ± 9,152 ± 3
O=C(Br)/C=C1/C[C@H]2N[C@H]2C1>>O=C(Br)C[C@@]12C[C@H]3[C@@H](C1)N32,385 ± 3,115 ± 3
O=C1O[C@H]2O[C@@H]2C(=O)C1=O>>O=C1COC(=O)C(=O)C1=O,87 ± 2,-224 ± 2
O=C1O[C@H]2O[C@@H]2C(=O)C1=O>>O=C1CC(=O)C(=O)C(=O)O1,93 ± 9,-316 ± 2
O=C1O[C@H]2O[C@@H]2C(=O)C1=O>>O=C=CC=O.O=C=O.[C-]#[O+],94 ± 2,-337 ± 2
C=C1[C@@H](C)NO[C@H]1N>>C=C(C=[NH2+])C(C)N[O-],163 ± 9,161 ± 9
C=C1[C@@H](C)NO[C@H]1N>>C=C(C=N)C(C)NO,252 ± 2,47 ± 2